Lowest calculated barriers found (electronic energies, gas phase; products apart)

product, barrier, reaction energy (kcal/mol)

# CC1ON1N
CC(O)N=N	12.4 ± 0.3	-37.3 ± 0.3
CN(N)C=O	23.2 ± 0.4	-48.6 ± 0.3
CC(=O)N=N.[H][H]	30.9 ± 0.4	-11.3 ± 0.4  (loss of hydrogen)

---

# COCC(O)C(=O)CCO
C=C(O)C(O)COC.C=O	41.4 ± 0.4	+31.4 ± 0.4  (loss of formaldehyde)
C=CC(=O)C(O)COC.O	57.3 ± 0.4	+13.5 ± 0.4  (loss of water)
C=C(O)C(=O)CCO.CO	62.4 ± 0.5	+8.8 ± 0.4  (loss of methanol)
COC/C(O)=C(\O)CCO	73.3 ± 0.4	+14.3 ± 0.4  ([1,3] hydrogen shift)
C=O.COCC(O)C(C)=O	99.1 ± 0.5	+19.9 ± 0.4  (loss of formaldehyde)
COCC=O.O=CCCO	104.9 ± 0.4	+23.6 ± 0.4

---

# CC(=O)C(O)c1cccs1
C[C@]1(O)O[C@H]1c1cccs1	52.8 ± 0.7	+16.9 ± 0.7
CC([O-])/C(O)=C1\C=CC=[S+]1	57.3 ± 0.7	+56.5 ± 0.7  ([1,2] hydrogen shift)
C/C(O)=C(\O)c1cccs1	71.8 ± 0.7	+9.1 ± 0.7  ([1,3] hydrogen shift)
CC(=O)[C@H]1O[C@@]12CC=CS2	78.5 ± 0.7	+33.2 ± 0.7
CC(=O)C=O.c1ccsc1	82.0 ± 0.7	+20.9 ± 0.7